Lowest calculated barriers found (gas phase, no zero-point energy; products apart)

C#CSCOCC

| product | barrier (kJ/mol) | reaction energy (kJ/mol) | kind |
|---|---|---|---|
| CCOCC=C=S | 229 ± 2 | -60 ± 2 | [1,3] shift of a group |
| C=[C-]/[S+]=C\OCC | 274 ± 2 | 147 ± 2 | [1,4] hydrogen shift |
| [C]1CCCOCS1 | 280 ± 9 | 58 ± 2 |  |
| C#CSCO.C=C | 301 ± 2 | 78 ± 2 | loss of ethylene |
| C=C1SCOC1C | 306 ± 9 | -153 ± 2 |  |